Loss of ethanol, calculated (gas phase, no zero-point energy; products apart; closed-shell steps only; ±2 kJ/mol)

(reaction energy, barrier; kJ/mol)
CCOC(O)(S)CF>>CCO.OC(=S)CF  41  156
CCOC(C)(S)Br>>CC(=S)Br.CCO  66  180
CCOC(O)(S)CF>>CCO.O=C(S)CF  27  194
C#COC(Cl)C(C)(C)OCC>>C#COC(Cl)C(=C)C.CCO  77  295
CCCO[C@](F)(S)[C@H](C)O>>CCCOC(F)=S.CCO  60  322
C/C(CCO)=N/O>>CC#[N+][O-].CCO  139  327